Isomers by computed energy, kcal/mol (gas phase, electronic energies; best shapes found; machine-learned potential)

isomer,energy
C=N[C@]12N=C[C@@]1(C)[C@H]2C,0
CNC1=C(C)C(C)=C=N1,4 ± 2
C/N=C1\N=C=C(C)C1C,14 ± 2

---

isomer,energy
NC(=O)C(O)(F)/N=C/Cl,0
N/C(O)=C(Cl)\N=C(/O)F,15 ± 1
N=C(O)C(O)(F)/N=C/Cl,16 ± 1
N[C@]1(O)C(Cl)=N[C@]1(O)F,28 ± 1

---

isomer,energy
CB1CC(C)S1,0
C=CSB(C)C,6 ± 1
CCC1SB1C,9 ± 1
CB(C)CC=S,23 ± 1

---

isomer,energy
CC1=CC[C@H](C)[C@@]1(N)Cl,0
C[C@H]1C(=N)[C@@](C)(Cl)[C@H]1C,17 ± 1
C=CC(C)(Cl)C(=N)CC,20 ± 1
C=CC(C)(Cl)/C(N)=C/C,21 ± 1

---

isomer,energy
C[C@H]1SCC[C@@H]1N,0
C[C@H]1S[C@@H](C)[C@@H]1N,11 ± 1
C[C@H]1S[C@H](C)C1N,12 ± 1
C=C[C@H](N)[C@@H](C)S,20 ± 1
C[C@@H]1[C@@H](N)[C@@H]1CS,26 ± 1
C[C@@H](S)[C@H]1N[C@@H]1C,26 ± 1
C=CC([NH3+])[C-](C)S,79 ± 1

---

isomer,energy
CC1=CNCCC1[SiH3],0
C=C[C@H]([SiH3])[C@@H](C)C=N,16 ± 1
C=CC([SiH3])/C(C)=C\N,16 ± 1
C=N/C=C(/C)C(C)[SiH3],16 ± 1
C=CNC/C(C)=C\[SiH3],18 ± 1
C[C@H]1[C]NCC[C@H]1[SiH3],36 ± 1

---

isomer,energy
O[C@H]1CC[C@@H](S)C1,0
CC(S)CCC=O,6 ± 1
CCC(S)CC=O,7 ± 1
CCC(O)CC=S,14 ± 1
CC(O)CCC=S,15 ± 1

---

isomer,energy
C#C/N=C(/C#N)SCC=O,0
C#CN=C=C=NSCC=O,52 ± 1
C#CN=C=C=NOC1CS1,87 ± 1

---

isomer,energy
C=C(F)CCC#N,0
C=C(F)CC1=NC1,42 ± 1
C=C(F)[C@H]1[C@@H]2CN21,52 ± 1

---

isomer,energy
C=C1C(=N)C=C1OCC,0
CCOC1=C(C)C1C#N,11 ± 1
C#C/C(=C\C=N)OCC,11 ± 1
C=C=C(C=C=N)OCC,21 ± 1